[1,3] shift of a group: 6 computed examples (gas phase, no zero-point energy; closed-shell steps only)

barrier, reaction energy in kcal/mol
- C=C=NC(Cl)CC → C=C(Cl)/N=C/CC: 47.4 ± 0.5, -8.5 ± 0.5
- C=C/C(=C(\N)OC)C(C)C → C=CC(C)(C(N)=O)C(C)C: 62.6 ± 2.1, -32.9 ± 0.7
- CNCC/C(OC)=C(/C)Br → CNCCC(=O)C(C)(C)Br: 71.2 ± 0.7, -27.1 ± 0.7
- O=C(F)/N=C1\CCCO1 → O=C=NC1(F)CCCO1: 31.9 ± 0.6, 1.4 ± 0.6
- N[C@H]1C=CO[C@H]1N → N[C@H]1C=C[C@@H](N)O1: 74.1 ± 2.1, -3.6 ± 0.5
- C=C(CO)C1(F)CO1 → OCC1=C(F)OCC1: 57.8 ± 0.6, -18.6 ± 0.6